Loss of hydrogen chloride: 6 computed examples (electronic energies, gas phase; closed-shell steps only; machine-learned potential, ±3 kJ/mol)

(barrier; kJ/mol)
- CNC/C(Cl)=C(\C)C1O[SiH2]1 → CNC=C=C(C)C1O[SiH2]1.Cl: 279
- CCC(Cl)N=N → C1=NNCC1.Cl: 237
- B[C@@H](F)OC(=O)[C@@H](N)C(=O)Cl → BC(F)OC(=O)C(N)=C=O.Cl: 194
- OC[C@@]1(O)N[C@H]1Cl → Cl.OCC1(O)C=N1: 212
- C=CC(=N)N=C=C(Cl)CO → C=CC(=N)N=C=C=CO.Cl: 316
- CC(Cl)OC12[CH-][S+]1N2 → C=COC12[CH-][S+]1N2.Cl: 206